Isomers by computed energy, eV (gas phase, no zero-point energy; best shapes found; machine-learned potential)

| isomer | energy |
|---|---|
| C=C(COC)NCN | 0.00 |
| COC/C(C)=N\CN | 0.06 ± 0.02 |
| CO[C@H]1C[C@H]1NCN | 0.66 ± 0.02 |
| CC/C(C[O-])=[NH+]/CN | 1.31 ± 0.02 |

| isomer | energy |
|---|---|
| C=NC/C(Cl)=C\C(=O)CCN | 0.00 |
| CN/C=C(Cl)\C=C(/[O-])CC=[NH2+] | 0.80 ± 0.04 |
| CN1CC(Cl)C=C(CC=N)O1 | 1.14 ± 0.03 |
| CN1C=C(Cl)C=C(CCN)O1 | 1.43 ± 0.03 |
| CN1CC(Cl)=C[C@]2(C[C@@H]2N)O1 | 1.75 ± 0.03 |

| isomer | energy |
|---|---|
| C=C1CC[SiH](O)O1 | 0.00 |
| O=C1CC[SiH](O)C1 | 0.69 ± 0.02 |
| OC1=C[SiH](O)CC1 | 0.85 ± 0.02 |
| OC1=CC[SiH](O)C1 | 1.05 ± 0.02 |
| CCC(=O)C[SiH]=O | 2.09 ± 0.02 |
| CC(=O)CC[SiH]=O | 2.18 ± 0.02 |
| C=[Si](O)CCC=O | 2.46 ± 0.02 |
| [O-]C1=C[SiH]([OH2+])CC1 | 3.22 ± 0.02 |

| isomer | energy |
|---|---|
| C=C(CCO[SiH2]C)C(C)OC | 0.00 |
| CO[C@](C)([SiH2]C)[C@H]1CCOC1 | 0.98 ± 0.03 |
| C=C(CCO)C(C)(OC)[SiH2]C | 1.24 ± 0.03 |

| isomer | energy |
|---|---|
| C/C=C(/Cl)CCCl | 0.00 |
| C/C(=C/Cl)CCCl | 0.00 |
| C=C(CCl)CCCl | 0.06 ± 0.02 |
| CC1(C(Cl)Cl)CC1 | 0.35 ± 0.02 |

| isomer | energy |
|---|---|
| C=C/C(C#CCl)=N/NC | 0.00 |
| C/N=N/CC=C=C=CCl | 0.45 ± 0.03 |
| CNN1CC=C1C#CCl | 1.19 ± 0.03 |

| isomer | energy |
|---|---|
| C=C(C#N)C(=C)C(=O)OC | 0.00 |
| C=NC#CC(=C)C(=O)OC | 1.73 ± 0.03 |
| C=C=C=C=NCC(=O)OC | 2.17 ± 0.03 |

| isomer | energy |
|---|---|
| CC1SNC/C1=C/S | 0.00 |
| C/C=C(/C=S)CNS | 0.70 ± 0.03 |
| CCC1(C=S)CN1S | 1.31 ± 0.03 |
| CC/C(=C\[S-])C[NH+]=S | 1.33 ± 0.09 |

| isomer | energy |
|---|---|
| CC(=O)OCOc1ccccc1 | 0.00 |
| C=C(O)OCOc1ccccc1 | 1.25 ± 0.02 |
| C=C1OCO[C@H]2C=CC=C[C@@H]2O1 | 2.28 ± 0.02 |

| isomer | energy |
|---|---|
| CC(=S)[C@H]1[SiH2]O[C@H](C)[C@@H]1C | 0.00 |
| C/C(S)=C1/[SiH2]O[C@H](C)[C@@H]1C | 0.20 ± 0.03 |
| C/C=C(/C)C([SiH2]O)C(C)=S | 0.28 ± 0.03 |
| C=C[C@H](C)[C@H]([SiH2]O)C(C)=S | 0.46 ± 0.03 |
| C=CC(C)O[SiH2]/C=C(\C)S | 0.92 ± 0.03 |
| CC(=O)[C@H](C)[C@H]([SiH3])C(C)=S | 1.33 ± 0.03 |